Calculated start, saddle point and product (electronic energies, gas phase; from a machine-learned potential, ±6 kJ/mol)

COC(=S)C(=O)C(C)(N)O → CC(N)=O.COC(S)=C=O

Reactant (Å):
C -2.095 2.502 0.359
O -1.547 1.205 0.634
C -0.939 0.578 -0.351
S -0.725 1.131 -1.873
C -0.500 -0.810 0.108
O -1.314 -1.505 0.663
C 0.952 -1.278 -0.170
C 1.946 -0.236 0.319
N 1.231 -2.537 0.455
O 1.069 -1.514 -1.559
H -2.513 2.836 1.301
H -2.862 2.420 -0.406
H -1.310 3.171 0.014
H 1.774 0.725 -0.165
H 1.873 -0.103 1.399
H 2.944 -0.586 0.068
H 1.182 -2.445 1.461
H 0.526 -3.210 0.184
H 0.722 -0.741 -2.025

Transition state (Å), 156 kJ/mol above it:
C -1.294 2.442 0.412
O -1.331 1.054 0.737
C -1.335 0.192 -0.330
S -1.125 0.601 -1.978
C -1.301 -1.123 -0.023
O -1.600 -2.248 0.173
C 1.078 -1.189 -0.226
C 1.539 0.055 0.450
N 1.182 -2.362 0.414
O 1.079 -1.269 -1.532
H -1.342 2.951 1.369
H -2.144 2.716 -0.208
H -0.377 2.706 -0.112
H 1.190 0.919 -0.109
H 1.177 0.114 1.474
H 2.632 0.059 0.447
H 1.103 -2.351 1.415
H 0.766 -3.157 -0.047
H 0.513 -0.506 -1.910

Product (Å), at 54 kJ/mol:
C -1.680 1.898 0.623
O -1.008 0.650 0.454
C -1.429 -0.027 -0.673
S -1.056 0.475 -2.303
C -2.087 -1.165 -0.523
O -2.638 -2.182 -0.399
C 1.661 -1.005 -0.137
C 2.183 0.273 0.461
N 1.256 -1.954 0.744
O 1.644 -1.199 -1.343
H -1.247 2.362 1.504
H -2.749 1.738 0.770
H -1.521 2.536 -0.247
H 1.788 1.107 -0.112
H 1.911 0.393 1.507
H 3.268 0.277 0.370
H 1.104 -1.727 1.708
H 0.833 -2.786 0.372
H 0.180 -0.060 -2.360

Bond lengths, start to saddle to product (Å; atoms in order): C5-C7 1.55, 2.39, 3.77; O10-H19 0.97, 1.02, 2.12; S4-H19 2.37, 1.98, 1.35


OPC(F)N=S → [O-]PC(F)N=[SH+] ([1,5] hydrogen shift)

Reactant (Å):
O 1.671 -0.608 -0.634
P 0.997 -0.546 0.833
C -0.837 -0.332 0.390
F -1.538 -0.420 1.564
N -0.980 0.967 -0.139
S -0.652 1.199 -1.672
H 1.275 -0.016 -1.299
H 1.140 0.825 1.179
H -1.145 -1.133 -0.284

Transition state (Å), 51 kJ/mol above it:
O 1.675 -0.505 -0.626
P 1.061 -0.443 0.770
C -0.884 -0.378 0.414
F -1.549 -0.475 1.590
N -0.866 0.878 -0.081
S -0.346 1.071 -1.631
H 0.786 0.107 -1.487
H 1.152 0.907 1.227
H -1.095 -1.224 -0.237

Product (Å), at 28 kJ/mol:
O 1.910 -0.281 -0.393
P 1.155 -0.278 0.896
C -0.774 -0.396 0.433
F -1.507 -0.484 1.565
N -0.824 0.827 -0.134
S -0.207 1.026 -1.619
H -0.009 -0.242 -2.039
H 1.078 1.054 1.415
H -0.890 -1.289 -0.184

Bond lengths, start to saddle to product (Å; atoms in order): O1-H7 0.97, 1.38, 2.53; S6-H7 2.31, 1.49, 1.35